Calculated reactions (electronic energies, gas phase; relative to separate molecules; closed-shell steps only)

From C=CC1(Br)CO1
* C=CC(=O)CBr, activation energy 40 ± 1 kcal/mol
* BrC/C=C1\CO1, activation energy 44 ± 1 kcal/mol  ([1,3] shift of a group)
* C=CC(Br)C=O, activation energy 48 ± 2 kcal/mol
* C=C[C-](Br)[O+]=C, activation energy 54 ± 2 kcal/mol  (ring opening)
* C=C=C(Br)CO, activation energy 74 ± 1 kcal/mol
From CO/C=C\CP
* COCC1CP1, activation energy 64 ± 2 kcal/mol
* C=CCP.C=O, activation energy 81 ± 2 kcal/mol  (loss of formaldehyde)
From C=NC1(S)NO1.CN(S)C#N
* C=[N+](C(=N)N(C)[S-])C1(S)NO1, activation energy 40 ± 1 kcal/mol  (addition)
* C=NC(N)([O-])S.C=[N+](S)C#N, activation energy 46 ± 2 kcal/mol
From NCO[C@@H](N)[C@@H](O)F
* F.NCOC(N)C=O, activation energy 47 ± 1 kcal/mol  (loss of hydrogen fluoride)
* C=N.N[C@H](O)[C@@H](O)F, activation energy 52 ± 1 kcal/mol
* N=CC(O)F.NCO, activation energy 56 ± 1 kcal/mol
From CNC[C@@H](S)[C@](N)(CCl)SN
* CNCC=S.NSC(N)CCl, activation energy 74 ± 1 kcal/mol
* CNC.NSC(N)(C=S)CCl, activation energy 74 ± 1 kcal/mol  (loss of dimethylamine)
From ClC1CC12CC2
* C=CC1(Cl)CC1, activation energy 55 ± 2 kcal/mol
* C=C1CCC1Cl, activation energy 57 ± 2 kcal/mol
* CC(Cl)=C1CC1, activation energy 75 ± 1 kcal/mol
* Cl[C@@]12CC[C@@H]1C2, activation energy 76 ± 1 kcal/mol
* C1=CC12CC2.Cl, activation energy 77 ± 1 kcal/mol  (loss of hydrogen chloride)
* ClCCC1=CC1, activation energy 84 ± 2 kcal/mol
* CC(Cl)C1=CC1, activation energy 89 ± 2 kcal/mol
* CCC1=C(Cl)C1, activation energy 92 ± 2 kcal/mol
From CC1=C=NCC(O)=C1
* C=C(O)/C=C(/C)C#N, activation energy 11 ± 2 kcal/mol  (ring opening)
* Cc1[c-][nH+]cc(O)c1, activation energy 48 ± 1 kcal/mol  ([1,2] hydrogen shift)
* CC1=CC(O)C=N[C]1, activation energy 50 ± 1 kcal/mol  ([1,6] hydrogen shift)
* CC1=C=NCC(=O)C1, activation energy 57 ± 1 kcal/mol  ([1,3] hydrogen shift)
* C[C@@H]1C2=NC=C(O)[C@H]21, activation energy 63 ± 1 kcal/mol
From C/N=C(\F)CF.CN1CC1=C=S
* C=N[C@@](F)(CF)[C@@]1(C=S)CN1C, activation energy 31 ± 2 kcal/mol  (addition)
* CN(S/C=C1\CN1C)/C(F)=C/F, activation energy 36 ± 1 kcal/mol  (addition)
* C=N[C@@](F)(CF)C(=S)[C@@H]1CN1C, activation energy 38 ± 1 kcal/mol  (addition)
* CNC(F)(CF)C(=S)C1=CN1C, activation energy 54 ± 1 kcal/mol  (addition)
* C/N=C(\F)CC(=S)C1(F)CN1C, activation energy 73 ± 1 kcal/mol
From C/C=C1/OCC1(Cl)Br
* Br.C=CC1=C(Cl)CO1, activation energy 47 ± 1 kcal/mol  (loss of hydrogen bromide)
* CC(Br)C1=C(Cl)CO1, activation energy 48 ± 2 kcal/mol  ([1,3] shift of a group)
* C=CC1=C(Br)CO1.Cl, activation energy 54 ± 1 kcal/mol  (loss of hydrogen chloride)
From C=C=C(Cl)N=C.FC(Cl)N=S
* C=C1C(Cl)=NCSN1C(F)Cl, activation energy 6 ± 2 kcal/mol  ([4+2] cycloaddition)
* C#C[C@@](Cl)(N=C)SN[C@@H](F)Cl, activation energy 6 ± 2 kcal/mol  (addition)
* C=C=C(Cl)N(C)S/N=C(/F)Cl, activation energy 12 ± 2 kcal/mol  (addition)
* C=CC(Cl)(N=C)S/N=C(/F)Cl, activation energy 20 ± 2 kcal/mol  (addition)
From O[C@@]12C[C@@H](CO1)SS2
* OC1=CC(SS)CO1, activation energy 31 ± 1 kcal/mol
* O=C1CC(SS)CO1, activation energy 32 ± 1 kcal/mol
* O=C1CC(CO)SS1, activation energy 45 ± 1 kcal/mol
* O[C@@]12CC[C@@H](O1)SS2, activation energy 69 ± 1 kcal/mol
* CC1COC(=O)SS1, activation energy 81 ± 1 kcal/mol
From C=C=C=NSN.CSC1=C(O)C1
* C/[S+]=C1\CC1(O)CC#C[N-]SN, activation energy 17 ± 2 kcal/mol  (addition)